Isomers by computed energy, kcal/mol (gas phase, no zero-point energy; best shapes found; from a machine-learned potential, ±0.6 kcal/mol)

CB1CC[C@@H](C)[C@@](C)(Cl)S1  0.0
CSB1CC[C@@H](C)[C@]1(C)Cl  7.3
CSB(C)[C@]1(Cl)CC[C@H]1C  23.5
CS[C@]1(Cl)B(C)CC[C@H]1C  25.0
C=C(C)C1(Cl)[S+](C)[B-]1(C)C  39.6
C=C[C@@H](C)[C@@](Cl)(BC)SC  56.6
C/B=C/C[C@@H](C)[C@H](Cl)SC  65.8

O=CC([SiH3])C(=S)S  0.0
O/C=C(\[SiH3])C(=S)S  0.4
O=CC([SiH3])=C(S)S  3.1
O=C/C=C(/[S-])[SH+][SiH3]  20.6

C/C=N/N=C(\NC)[SiH2]CCC  0.0
C=CN/N=C(\NC)[SiH2]CCC  8.9
C=CN/N=C(\[NH2+]C)[SiH-]CCC  64.9

CB(Cl)/C(N)=N/O  0.0
C/[B-](=N\O)C(=[NH2+])Cl  42.4
CB1N(O)C1(N)Cl  49.8

CC(CC(=O)O)C(O)=C=C=O  0.0
C[C@H]1CC(=O)O[C@@H]1C(O)=C=O  2.0
C[C@H]1CC(=O)OC(=C=O)[C@H]1O  7.4
CCCC(=O)OC(=C=O)C=O  9.4
CC(C=O)CC(=O)OC=C=O  12.3
C[C@@H](C=C=O)[C@H](O)C(=O)C=O  16.8
CC(C=O)CC(=O)OC#CO  49.3

NB1OCCOC1=O  0.0
C=COC(=O)B(N)O  2.4
C=COB(N)C(=O)O  5.5

OCC1(Br)CN=CS1  0.0
Br[C@]12CN[C@H](OC1)S2  8.2
O=CSC1(Br)CNC1  22.1
NCC1(Br)CO[C]S1  40.6

CC1=CC(C)(N)CB(N)O1  0.0
C=C(C)OB(N)CC(C)=N  13.8
C=C=CC(C)(N)CB(N)O  28.1
C/C(=C/C(C)(C)N)OB=N  46.3
CC1=[C-]C(C)([NH3+])CB(N)O1  66.3
C[C@]12[CH-][C@](C)([NH2+]1)OB(N)C2  69.2

OC/N=C1\OC=CCC1S  0.0
O=CCCC1S/C1=N\CO  13.3
O=C/C=C\C(S)/C=N/CO  14.2
C/C=C\O/C(C=S)=N\CO  27.4
C=CCO/C(C=S)=N\CO  27.7

CCSCC(=O)CC  0.0
CCOC1(CC)CS1  16.9
CCO/C(=C/S)CC  17.8
C/C=C(\CS)OCC  19.4
CCOC(C=S)CC  22.1
[CH2-]/[S+]=C(\CC)OCC  58.2